Loss of ketene, calculated (electronic energies, gas phase; products apart; closed-shell steps only; ±0.4 kcal/mol)

(reaction energy, barrier; kcal/mol)
CC(=O)NF>>C=C=O.NF  +34.1  71.4
C=C(C)/C(C)=C(\C)CCC=O>>C=C(C)C(C)C(=C)C.C=C=O  +21.7  73.1
C=COC(C)C#CC>>C=C=O.CC=C=CC  +6.8  50.8
C=CC(C)(C=C)C(C)=O>>C=C/C(C)=C/C.C=C=O  +19.8  64.6
C=C(O)C[SiH](C)N>>C=C=O.C[SiH](C)N  +16.6  85.3
C=C=C=C(C=C)OC=C>>C=C=O.C=CC#CC=C  -1.0  52.9